Calculated reaction energies (gas phase, electronic energies; products apart; from a machine-learned potential, ±1.8 kJ/mol)

reaction, reaction energy (kJ/mol)
[C-]#[N+]CN(C)C -> CN(C)CC#N | -82
[C-]#[N+]CN(C)C -> CN1CC=NC1 | -62
[C-]#[N+]CN(C)C -> C#[N+][CH2-].C=NC | +262
[C-]#[N+]CN(C)C -> C=N[C]N(C)C | +85